Easiest reactions found, calculated (electronic energies, gas phase; products apart; closed-shell steps only)

{
  "reactant": "CC=C=N/C(=N/O)OCC",
  "reactions_kcal_mol": [
    {
      "product": "C=C.CC=C=NC(=O)NO",
      "reaction_energy": 3.8,
      "barrier": 46.7,
      "error": 0.8,
      "type": "loss of ethylene"
    },
    {
      "product": "CCO/C(=N/C1=CC1)NO",
      "reaction_energy": 23.4,
      "barrier": 56.3,
      "error": 0.7
    }
  ]
}


{
  "reactant": "O=C1CC2=C1OCO2",
  "reactions_kcal_mol": [
    {
      "product": "O=COC1=CCC1=O",
      "reaction_energy": -35.2,
      "barrier": 74.4,
      "error": 0.3
    },
    {
      "product": "O=C1CC2=[O+][CH-]OC12",
      "reaction_energy": 28.3,
      "barrier": 77.7,
      "error": 0.3,
      "type": "hydrogen shift"
    },
    {
      "product": "OC1=CC2=C1OCO2",
      "reaction_energy": 41.7,
      "barrier": 83.2,
      "error": 0.3,
      "type": "[1,3] hydrogen shift"
    },
    {
      "product": "O=C1[C@@H]2[C@H]3OCO[C@]132",
      "reaction_energy": 9.2,
      "barrier": 97.0,
      "error": 2.0
    }
  ]
}